Loss of methane, calculated barrier and reaction energy (gas phase, no zero-point energy; products apart; closed-shell steps only; machine-learned potential)

(barrier, reaction energy; kJ/mol)
C[SiH](S)C(C)(C)CNCS>>C.CC1(C)C[NH+](CS)[SiH]1[S-]  223 ± 3  +43 ± 3
CS/C=C(/C)NNCO>>C.C/C(C=S)=N\NCO  256 ± 3  +21 ± 3
CP/N=C(\C)N>>C.C=C(N)N=P  299 ± 2  +161 ± 2
C/N=C1\[BH2-][O+](C)C1(C)C>>C.C/N=C1\BOC1(C)C  303 ± 3  -109 ± 3
CC1(C)CC(Cl)C(S)=N1>>C.CC1=NC(S)=C(Cl)C1  322 ± 3  +85 ± 3
C[C@@H](C[SiH3])C[C@@](C)(N)O>>C.CC(C[SiH3])CC(N)=O  323 ± 3  -28 ± 3
C/C=C(/[SiH2]N)C(C)C>>C.C=C/C(=C\C)[SiH2]N  354 ± 2  +78 ± 2
CCNC(C)OC>>C.C=NC(C)OC  361 ± 9  +70 ± 2
C=C1CCCCC1(C)O>>C.C=C1CCCCC1=O  361 ± 2  +39 ± 2
C[C@@H]([SiH3])[C@@](C)(O)CO>>C.CC([SiH3])C(=O)CO  362 ± 2  +20 ± 2
BNC>>B=N.C  367 ± 1  +59 ± 1
CC(C)(CF)NCCO>>C.C/C(CF)=N\CCO  368 ± 9  +64 ± 3
COCC(C)(F)OCO>>C.CC(F)(C=O)OCO  369 ± 9  +2 ± 3
C=C=C(C)C(C)(O)C(N)=O>>C.C=C=C(C)C(=O)C(N)=O  380 ± 3  +48 ± 3
CC(F)OC(=O)C(C)(C)O>>C.CC(=O)C(=O)OC(C)F  401 ± 3  +64 ± 3
C=NC(C)(N)/C(=N/C)PO>>C.C=NC(=N)/C(=N/C)PO  471 ± 3  +74 ± 3